Calculated reaction energies (electronic energies, gas phase; relative to separate molecules; products apart, ions in contact; closed-shell steps only; machine-learned potential, ±0.7 kcal/mol)

reaction, reaction energy (kcal/mol)
C=C(O)N(C)C1=COC1C>>C=C(O)N(C)/C(C=O)=C\C,-24.5
C=C(O)N(C)C1=COC1C>>C=C([O-])/[N+](C)=C1\COC1C,8.0
C=C(O)N(C)C1=COC1C>>C=C=O.CNC1=COC1C,16.8
C=C(O)N(C)C1=COC1C>>C[C@H]1O[C@@H]2CC(O)=[N+](C)[C-]12,18.0
CC1[BH-]2C(=O)C[S+]21>>CC1SC[BH-]1C#[O+],0.8
CC1[BH-]2C(=O)C[S+]21>>O=C1[BH2-]CC=[S+]C1,24.2
CC1[BH-]2C(=O)C[S+]21>>CC1BSCC1=O,-30.5
CC1[BH-]2C(=O)C[S+]21>>C=CBC(=O)CS,16.8
CC1[BH-]2C(=O)C[S+]21>>CC1[BH-]2C(O)=C[S+]21,13.7
O=P(O)(O)O[SiH2-](Cl)c1ccc(F)cc1>>Fc1c[c-]ccc1.O=P(O)(O)O[SiH2]Cl,51.7
C#CS[C@H](N)[C@@H]1CO[C@]1(O)F>>C#CS[C@H](N)[C@@H]1COC1=O.F,-1.7
C#CS[C@H](N)[C@@H]1CO[C@]1(O)F>>C=C=S.N/C=C1/COC1(O)F,10.0
C#CS[C@H](N)[C@@H]1CO[C@]1(O)F>>C#CS[C@H](N)[C@H](CO)C(=O)F,-16.7
C#CS[C@H](N)[C@@H]1CO[C@]1(O)F>>C#CSC(N)C=C.O=C(O)F,-3.8
C#CS[C@H](N)[C@@H]1CO[C@]1(O)F>>C#CSC(N)/C=C(/O)F.C=O,26.7
CN[SiH](C)N.O=NNCCO>>CN(N=O)[SiH](C)N.NCCO,-3.4
CC1=[PH]2N3CCC132.CNSS>>CNSS[C@]12CCN1P[C@H]2C,-38.7